[R]C(CC(=O)O)C(=O)O (loss of carbon dioxide): calculated barriers for 5 substituents R (gas phase, electronic energies; closed-shell steps only; lowest routes found)

R = propargyl: C#CCC(CC(=O)O)C(=O)O → C#CCCCC(=O)O.O=C=O

barrier, kJ/mol
O=C(O)CC(CCl)C(=O)O → O=C(O)CCCCl.O=C=O: 294 ± 3
O=C(O)CCC(=O)O → CCC(=O)O.O=C=O: 314 ± 1
O=C(O)CC(CC(=O)O)C(=O)O → O=C(O)CCCC(=O)O.O=C=O: 317 ± 2
N#CCC(CC(=O)O)C(=O)O → N#CCCCC(=O)O.O=C=O: 320 ± 3
C#CCC(CC(=O)O)C(=O)O → C#CCCCC(=O)O.O=C=O: 334 ± 2